Computed reactions, easiest found (gas phase, electronic energies; relative to separate molecules; machine-learned potential, ±0.03 eV)

Reactions of C=C(N)O.S[C@@]1(Cl)O[C@@H]1Br

| product | barrier (eV) | reaction energy (eV) |
|---|---|---|
| C[C@@](N)(O)S[C@@]1(Cl)O[C@@H]1Br | 0.19 | -0.91 |
| N=C(O)C[C@H](Br)[C@](O)(S)Cl | 1.37 | -2.30 |